Addition, calculated (gas phase, electronic energies; relative to separate molecules; closed-shell steps only)

barrier, reaction energy in kcal/mol
CN(C)/C=C/S.Cl → CN(C)C(Cl)CS: 6.0 ± 0.5, -19.7 ± 0.5
O=C=CC(=O)O.O=CO → O=CO/C(O)=C/C(=O)O: 11.4 ± 0.4, -13.5 ± 0.4
BO.O=C=Cc1ccco1 → O=CC(BO)c1ccco1: 16.2 ± 0.7, -32.6 ± 0.7
CC(=O)O.CN(C)/C=C\C#N → CC(=O)OC(CC#N)N(C)C: 16.4 ± 0.8, -10.7 ± 0.8
C=[O+][O-].O=C=CC1CC1 → OOCOC#CC1CC1: 19.0 ± 0.5, -18.6 ± 0.4
C=CC/C=C/N(C)C.F → C=CCCC(F)N(C)C: 20.9 ± 0.6, -14.8 ± 0.6
C=C=O.[N-]=[N+]=N → CC(=O)N=[N+]=[N-]: 24.7 ± 0.4, -34.6 ± 0.4
C=C(C)C=C=O.C=CO → C=COC(=O)C=C(C)C: 27.8 ± 0.4, -32.8 ± 0.4
F.O=C=CCF → O=C(F)CCF: 29.9 ± 0.4, -30.8 ± 0.4
C=C(C)C=C=O.[SiH4] → C=C(C)C([SiH3])C=O: 30.1 ± 0.5, -26.2 ± 0.5
CN(C)/C=C\c1ccc(C#N)cc1.CS → CSC(Cc1ccc(C#N)cc1)N(C)C: 30.8 ± 1.1, -20.2 ± 1.1
C=C=O.[SiH4] → C=CO[SiH3]: 32.8 ± 0.3, -41.0 ± 0.3
CC(=O)O.O=C=CO → C=C(O)OC(=O)CO: 37.1 ± 0.4, -20.1 ± 0.3
CP(C)C=C=O.c1c[nH]cn1 → CP(C)CC(=O)C1C=NC=N1: 40.3 ± 0.8, -7.1 ± 0.8
CS(=O)(=O)C=C=O.O=COO → CS(=O)(O)=CC(=O)C(=O)OO: 44.8 ± 0.8, 7.9 ± 0.8
CN(C)/C=C/Oc1ccccc1.P → C[NH+](C)[CH-]C(P)Oc1ccccc1: 46.0 ± 0.9, 30.1 ± 0.9
CN(C)/C=C/C(N)=O.NO → CN(C)/C=C/C(N)(O)NO: 47.3 ± 0.7, 4.8 ± 0.7
C=COC.CS(=O)(=O)C=C=O → CO/C=C\C(=O)CS(C)(=O)=O: 48.4 ± 0.8, -30.6 ± 0.8
CC(=O)N/C=C/N(C)C.CN → CNC(CNC(C)=O)N(C)C: 56.5 ± 0.8, -17.4 ± 0.8
C1=CCC=C1.CP(C)C=C=O → CP(C=C=O)CC1C=CCC1: 56.9 ± 0.8, -18.0 ± 0.8
C#N.O=C=Cc1ccncc1 → N#CC([C]O)c1ccncc1: 57.1 ± 0.8, 29.1 ± 0.8
CN(C)/C=C/Oc1ccccc1.P → CN(C)/C=C/O[C@H]1C=C[C@H](P)C=C1: 58.3 ± 0.9, 13.6 ± 0.9
CN(C)/C=C/C1CO1.N → C[NH+](C)[CH-][C@@H](N)[C@@H]1CO1: 58.9 ± 0.7, 41.1 ± 0.6
BC.CC(=O)NC=C=O → C[BH2-]/[O+]=C/C=N/C(C)=O: 59.1 ± 0.7, -7.8 ± 0.6
CP(C)C.O=C=Cc1cccs1 → CP(C)C[C@@H]1C=C[C@@H](C=C=O)S1: 74.4 ± 0.8, 0.4 ± 0.8